Ring closure (ring of 4), calculated barrier (gas phase, electronic energies; closed-shell steps only)

barrier in eV
- C=C=C(C)/N=C(/[SiH3])C(C)=N → C=C1C(C)=NC1([SiH3])C(C)=N: 1.02 ± 0.03
- CC1=CNN=CCC1(C)C → CC1(C)C[C@@H]2[N-][NH+]=C[C@@]21C: 1.62 ± 0.03
- C=NC1=COCC1P → P[C@@H]1CO[C@H]2CN=C12: 1.88 ± 0.02
- CC1=C=C(C)C(F)=C(N)O1 → CC1=C2C(C)=C(F)C2(N)O1: 2.11 ± 0.03
- C=C(OC)C(=O)CCC → CCCC1=C(OC)CO1: 2.77 ± 0.02
- O=[N+]([O-])c1cccc(CCl)c1 → [O-][N+]1=C2C=CC=C(CCl)C2O1: 2.78 ± 0.03